Partners for COC(=O)OCc1cccs1: lowest calculated barriers found (gas phase, no zero-point energy; reactants and products apart; closed-shell steps only; ±0.8 kcal/mol)

| partner | products | barrier (kcal/mol) | reaction energy (kcal/mol) |
|---|---|---|---|
| dimethylborane | COC(OCc1cccs1)OB(C)C | 13.4 | -32.8 |
| formonitrile oxide | COC(=O)OCc1ccc[s+]1/C=N\[O-] | 24.6 | 23.9 |
| hydrogen bromide | COC(=O)OCC1=C[CH-]C[S+]1Br | 25.7 | 17.9 |
| hydrogen fluoride | COC(O)(F)OCc1cccs1 | 32.0 | 8.4 |
| boron trifluoride | COB(F)F.O=C(F)OCc1cccs1 | 38.3 | 21.4 |
| silane | COC(O[SiH3])OCc1cccs1 | 40.2 | -19.4 |
| ammonia | COC(N)(O)OCc1cccs1 | 48.5 | 8.8 |
| phosphine | COC(O)(P)OCc1cccs1 | 59.7 | 13.3 |
| nitrone | C=NOC(=O)OC.COCc1cccs1 | 88.5 | 5.7 |